Calculated reactions, lowest barriers found (electronic energies, gas phase; reactants and products apart; closed-shell steps only)

Reactions of C1=CCC=C1.C=C(C)CN

| product | reaction energy (eV) | barrier (eV) | kind |
|---|---|---|---|
| C=C(CN)CC1C=CCC1 | -0.74 ± 0.03 | 1.60 ± 0.03 | addition |
| C=C(C)CNC1C=CCC1 | -0.58 ± 0.03 | 1.80 ± 0.03 | addition |

Reactions of C1=CCC=C1.CC(=O)CCN

| product | reaction energy (eV) | barrier (eV) | kind |
|---|---|---|---|
| C[C@@]1(CCN)O[C@H]2C=C[C@@H]1C2 | -0.09 ± 0.03 | 1.29 ± 0.03 | [4+2] cycloaddition |

Reactions of C1=CCC=C1.CC(=O)OCN

| product | reaction energy (eV) | barrier (eV) | kind |
|---|---|---|---|
| CC(=O)[C@@H]1C=C[C@H](OCN)C1 | 0.06 ± 0.03 | 2.57 ± 0.03 |  |
| CC(=O)OCNC1C=CCC1 | -0.48 ± 0.03 | 2.62 ± 0.03 | addition |
| CC(OCN)OC1C=CC=C1 | 0.91 ± 0.03 | 2.94 ± 0.03 | addition |
| CC(=O)O[C@@H](N)[C@H]1C=CCC1 | -0.89 ± 0.03 | 4.20 ± 0.04 | addition |

Reactions of C1=CCC=C1.NCCCO

| product | reaction energy (eV) | barrier (eV) | kind |
|---|---|---|---|
| N[C@@H](CCO)[C@H]1C=CCC1 | -0.73 ± 0.03 | 2.29 ± 0.09 | addition |
| NC[C@@H](CO)[C@H]1C=CCC1 | -0.68 ± 0.03 | 4.21 ± 0.04 | addition |

Reactions of C=[N+]=[N-].NCF

| product | reaction energy (eV) | barrier (eV) | kind |
|---|---|---|---|
| N#N.[CH2-][NH2+]CF | 0.19 ± 0.02 | 1.21 ± 0.02 | substitution at carbon |
| N=NCNCF | -0.47 ± 0.02 | 2.14 ± 0.02 | addition |
| C=N.N=NCF | 0.61 ± 0.02 | 2.32 ± 0.03 |  |
| C=NNNCF | 0.35 ± 0.02 | 2.54 ± 0.02 | addition |

Reactions of C=[N+]=[N-].NCc1ccncc1

| product | reaction energy (eV) | barrier (eV) | kind |
|---|---|---|---|
| NCC1=CC=N[C@@H]2CN=N[C@H]12 | -0.36 ± 0.03 | 0.98 ± 0.03 | [3+2] cycloaddition |
| NC[C@@]12C=CN=C[C@@H]1N=NC2 | -0.17 ± 0.03 | 1.10 ± 0.03 | [3+2] cycloaddition |
| N#N.[CH2-][NH2+]Cc1ccncc1 | -0.10 ± 0.03 | 1.15 ± 0.03 | substitution at carbon |
| C=N[N-][n+]1ccc(CN)cc1 | 0.57 ± 0.03 | 1.39 ± 0.04 | addition |
| C=[N+]1[N-][C@@H]2C=N[C@H]1C=C2CN | 1.05 ± 0.04 | 1.81 ± 0.03 | [4+2] cycloaddition |
| C=NN1[C@@H]2C=NC=C[C@@]21CN | 0.98 ± 0.03 | 1.85 ± 0.03 | [2+1] cycloaddition |
| C=NN1C2C=C(CN)C=CN21 | 1.84 ± 0.03 | 2.10 ± 0.03 | cycloaddition |

Reactions of CNC.CS(=O)(=O)CN

| product | reaction energy (eV) | barrier (eV) | kind |
|---|---|---|---|
| CN(C)S(C)(=O)(O)CN | 2.24 ± 0.03 | 2.37 ± 0.03 | addition |
| CN(C)C.NCS(=O)O | 0.36 ± 0.03 | 3.09 ± 0.03 |  |

Reactions of CN.CNC

| product | reaction energy (eV) | barrier (eV) | kind |
|---|---|---|---|
| CN(C)C.N | -0.30 ± 0.02 | 3.75 ± 0.02 |  |
| CCNC.N | -0.54 ± 0.02 | 4.30 ± 0.09 |  |

Reactions of CNC.NC[SiH3]

| product | reaction energy (eV) | barrier (eV) | kind |
|---|---|---|---|
| CN(C)[SiH2]CN.[H][H] | -0.36 ± 0.02 | 1.51 ± 0.02 |  |
| CN.CN(C)[SiH3] | -0.61 ± 0.02 | 2.00 ± 0.02 |  |
| C.CN[SiH2]CN | -1.33 ± 0.02 | 3.52 ± 0.02 |  |

Reactions of CNC.CP(C)CN

| product | reaction energy (eV) | barrier (eV) | kind |
|---|---|---|---|
| CN.CN(C)P(C)C | -0.23 ± 0.02 | 2.69 ± 0.03 |  |

Reactions of CNC.NCOC(F)(F)F

| product | reaction energy (eV) | barrier (eV) | kind |
|---|---|---|---|
| CN(C)CN.OC(F)(F)F | -0.13 ± 0.03 | 1.04 ± 0.03 |  |
| CN.CNCOC(F)(F)F | 0.02 ± 0.03 | 3.87 ± 0.03 |  |

Reactions of CNC.NCCCO

| product | reaction energy (eV) | barrier (eV) | kind |
|---|---|---|---|
| C=O.CCN.CNC | 0.93 ± 0.02 | 2.78 ± 0.02 | loss of formaldehyde |
| CN(C)CCCN.O | -0.23 ± 0.02 | 3.50 ± 0.03 |  |